Loss of carbon dioxide: 6 computed examples (gas phase, electronic energies; products apart; closed-shell steps only; machine-learned potential, ±2 kJ/mol)

barrier, reaction energy in kJ/mol
CC/C(=C/C(=O)O)CC#N | C=C(CC)CC#N.O=C=O | 291 | -14
C=COC(=O)CCC(=O)O | C=COC(=O)CC.O=C=O | 327 | -19
C=CSOCCNC(=O)O | C=CSOCCN.O=C=O | 194 | 27
C=COC(=O)CC(=O)O | C=COC(=C)O.O=C=O | 141 | 72
C=CC(=O)OC(=O)F | O=C=CCF.O=C=O | 186 | 6
C=COC(=O)CC(=O)O | C=COC(C)=O.O=C=O | 308 | -37